Calculated reaction energies (gas phase, no zero-point energy; products apart; closed-shell steps only; from a machine-learned potential, ±0.5 kcal/mol)

# CC#CC(C)NOCC
- CC#CC(C)=N.CCO: ΔE = -24 kcal/mol  (loss of ethanol)
- CC#CC(C)N.CC=O: ΔE = -27 kcal/mol  (loss of acetaldehyde)
- C=C=[C-]C(C)[NH2+]OCC: ΔE = +62 kcal/mol  ([1,5] hydrogen shift)


# CO[C@@]12CCC[C@]1(N)C2
- COC1(C)CCCC1=N: ΔE = -15 kcal/mol
- CCCC1(OC)CC1=N: ΔE = +26 kcal/mol


# C[C@@]1(Br)N[C@]1(O)S
- Br.CC(=N)C(O)=S: ΔE = -16 kcal/mol  (loss of hydrogen bromide)
- Br.CC1=NC1(O)S: ΔE = +20 kcal/mol  (loss of hydrogen bromide)
- CC1(Br)NC1=S.O: ΔE = +13 kcal/mol  (loss of water)
- CC(Br)NC(=O)S: ΔE = -40 kcal/mol
- CC1(Br)NC1=O.S: ΔE = +14 kcal/mol  (loss of hydrogen sulfide)
- CC(Br)NC(O)=S: ΔE = -38 kcal/mol
- CC1(Br)N=C1S.O: ΔE = +15 kcal/mol  (loss of water)


# CO/N=C1/CCBN1N
- BN(N)/C(C=C)=N\OC: ΔE = +26 kcal/mol


# [SiH3]N1CCOCC1
- C1=NCCOC1.[SiH4]: ΔE = +37 kcal/mol
- C=CN([SiH3])CCO: ΔE = +7 kcal/mol
- CCN1CCO[SiH2]1: ΔE = -36 kcal/mol
- [SiH3][NH+]1C[CH-]OCC1: ΔE = +77 kcal/mol  (hydrogen shift)
- CCN([SiH3])CC=O: ΔE = +2 kcal/mol
- [H][H].[SiH3]N1C=COCC1: ΔE = +29 kcal/mol  (loss of hydrogen)
- CC1OCCN1[SiH3]: ΔE = -3 kcal/mol


# CNC(=C=C(O)Cl)NC(C)C
- CNC(=C=C=O)NC(C)C.Cl: ΔE = -10 kcal/mol  (loss of hydrogen chloride)
- CNC(/C=C(/O)Cl)=N\C(C)C: ΔE = -15 kcal/mol  ([1,3] hydrogen shift)